Calculated relative energies of isomers, kcal/mol (gas phase, no zero-point energy; best shapes found; machine-learned potential)

CC(=O)C(F)C=O  0.0
C=C(CF)OC=O  3.8 ± 0.5
C=C(O)C(F)C=O  9.7 ± 0.5
O=C1C[C@@H](O)[C@H]1F  12.5 ± 0.5
C=C1O[C@H](O)[C@H]1F  21.3 ± 0.5
C#CC(F)C(O)O  29.6 ± 0.5

C/C=C\C(O)CCC(=O)CF  0.0
C=C[C@H]1O[C@H](CF)CC[C@@H]1O  0.7 ± 0.8
C=C[C@H](C=O)O[C@@H](CC)CF  14.5 ± 0.8
C=CCOC(CF)CCC=O  14.6 ± 0.8

CC(N)CCC(F)F  0.0
CC(CN)CC(F)F  1.2 ± 0.6
C[C@H](CN)[C@@H](F)CF  10.0 ± 0.6

C=C(CC)C(=O)NCN  0.0
C=C(CN)C(=N)OCC  18.5 ± 0.6
C=C=C(NCN)OCC  51.8 ± 0.6
CCOC1=C(C)N1CN  86.4 ± 0.6

CC([SiH3])C=S  0.0
CS/C=C/[SiH3]  1.8 ± 0.4
CSCC=[SiH2]  23.9 ± 0.4

COP1(=O)OCC(CCO)O1  0.0
COP(=O)(OC)O/C=C/CO  18.4 ± 0.8
COP1(O)(OC)O/C1=C/CO  63.3 ± 0.8
CO[P+](O)(OC)O/C=C/[CH-]O  92.0 ± 0.8